[3+2] cycloaddition: 5 computed examples (gas phase, electronic energies; relative to the pair in contact; ±0.6 kcal/mol)

(reaction energy, barrier; kcal/mol)
C=C.O=[N+]=O>>C1C[O+]=NO1  -42.7  4.4
C=C.[N-]=[N+]=[N-]>>C1C[N-]N=N1  -1.3  24.5
C=CC(C)C.[N-]=[N+]=[N-]>>CC(C)C1C[N-]N=N1  1.8  30.0
C=CCCO.[N-]=[N+]=[N-]>>OCCC1C[N-]N=N1  2.1  31.4
C=CCCO.[N-]=[N+]=[N-]>>OCCC1CN=N[N-]1  3.8  33.2